Calculated reaction energies (electronic energies, gas phase; products apart; closed-shell steps only)

{"reactant": "C[SiH2]C(C=N)CP", "reactions_kj_mol": [{"product": "C[SiH2][C@@H]1CP[C@@H]1N", "reaction_energy": 7, "error": 2}, {"product": "C[SiH2][C@@H]1CP[C@H]1N", "reaction_energy": 0, "error": 2}, {"product": "C=[SiH2].N/C=C\\CP", "reaction_energy": 220, "error": 2}, {"product": "C[SiH2]/C(=C\\N)CP", "reaction_energy": -5, "error": 2, "type": "[1,3] hydrogen shift"}]}

{"reactant": "CO[N+]12C=C1[CH-]2", "reactions_kj_mol": [{"product": "C#C/C=N/OC", "reaction_energy": -396, "error": 2}]}

{"reactant": "C=C=C(N=O)OC(=N)ON", "reactions_kj_mol": [{"product": "NOC(=O)NCC#CN=O", "reaction_energy": -54, "error": 3, "type": "[3,3] sigmatropic shift"}, {"product": "C=C=C=NONC(=O)ON", "reaction_energy": 65, "error": 3, "type": "[3,3] sigmatropic shift"}]}

{"reactant": "CN1OCOC1Cl", "reactions_kj_mol": [{"product": "CN(C=O)OCCl", "reaction_energy": -30, "error": 2}, {"product": "C=O.CNC(=O)Cl", "reaction_energy": -157, "error": 2, "type": "loss of formaldehyde"}]}

{"reactant": "O=C(Br)[C@@H]1[C@@H]2OC(=O)[C@@H]21", "reactions_kj_mol": [{"product": "O=C=CC(C=O)C(=O)Br", "reaction_energy": -37, "error": 3}, {"product": "O=CC1C=C(Br)OC1=O", "reaction_energy": -77, "error": 3}, {"product": "Br.O=C=C1[C@H]2C(=O)O[C@@H]12", "reaction_energy": 161, "error": 3, "type": "loss of hydrogen bromide"}, {"product": "O=C(Br)C1C=C1.O=C=O", "reaction_energy": -18, "error": 3, "type": "retro-[2+2] cycloaddition"}, {"product": "O=C1O[C@H]2/C(=C(\\O)Br)[C@@H]12", "reaction_energy": 118, "error": 3, "type": "[1,3] hydrogen shift"}]}

{"reactant": "C[C@@H]1NCO[C@@]1(C)Br", "reactions_kj_mol": [{"product": "Br.C=C1OCNC1C", "reaction_energy": 96, "error": 3, "type": "loss of hydrogen bromide"}, {"product": "Br.CC1=C(C)OCN1", "reaction_energy": 92, "error": 3, "type": "loss of hydrogen bromide"}, {"product": "C=CC(C)(Br)OCN", "reaction_energy": 82, "error": 2}, {"product": "C=C(Br)C(C)NCO", "reaction_energy": 80, "error": 2}, {"product": "C/C(Br)=C(/C)NCO", "reaction_energy": 59, "error": 3}]}

{"reactant": "C[C@@H](Br)[C@@H](C)CCBr", "reactions_kj_mol": [{"product": "Br.C=CC(C)CCBr", "reaction_energy": 95, "error": 2, "type": "loss of hydrogen bromide"}, {"product": "Br.C/C=C(\\C)CCBr", "reaction_energy": 87, "error": 3, "type": "loss of hydrogen bromide"}, {"product": "Br.C=C[C@H](C)[C@@H](C)Br", "reaction_energy": 89, "error": 3, "type": "loss of hydrogen bromide"}, {"product": "CC(C)C(Br)CCBr", "reaction_energy": 5, "error": 2}, {"product": "CC(CCBr)CCBr", "reaction_energy": 12, "error": 2}]}

{"reactant": "CC(N)(C#N)CS", "reactions_kj_mol": [{"product": "C=S.CC(N)=C=N", "reaction_energy": 239, "error": 2}, {"product": "CC1(N)[C]NSC1", "reaction_energy": 171, "error": 2}, {"product": "CC1(N)CSC1=N", "reaction_energy": 21, "error": 2}, {"product": "C/C(C#N)=C\\S.N", "reaction_energy": 54, "error": 2, "type": "loss of ammonia"}, {"product": "CC(S)(C#N)CN", "reaction_energy": 11, "error": 2}, {"product": "C=S.CC(N)C#N", "reaction_energy": 121, "error": 2}]}

{"reactant": "C=CC(OC)SSC(=C)F", "reactions_kj_mol": [{"product": "C=CC(=S)OC.CC(F)=S", "reaction_energy": -15, "error": 3}, {"product": "C=C(F)SS/C=C/C.C=O", "reaction_energy": 36, "error": 3, "type": "loss of formaldehyde"}, {"product": "C=CC(=S)OC.FC1CS1", "reaction_energy": 30, "error": 3}, {"product": "C=C=CSSC(=C)F.CO", "reaction_energy": 121, "error": 3, "type": "loss of methanol"}]}

{"reactant": "CC#CC(C)(N)C#N", "reactions_kj_mol": [{"product": "C=C=C1C(=N)C1(C)N", "reaction_energy": 180, "error": 2}, {"product": "C=C(C#N)C#CC.N", "reaction_energy": 51, "error": 2, "type": "loss of ammonia"}, {"product": "CC1=C(C)C1(N)C#N", "reaction_energy": 28, "error": 2}, {"product": "C#CC.CC(=N)C#N", "reaction_energy": 75, "error": 2}]}

{"reactant": "C=C(O)/C(CC)=C(/C)NCC", "reactions_kj_mol": [{"product": "CC/N=C(C)/C(CC)=C(\\C)O", "reaction_energy": -17, "error": 3, "type": "[1,5] hydrogen shift"}, {"product": "CCC/C(O)=C(/CC)C(C)=N", "reaction_energy": -43, "error": 3, "type": "[1,5] shift of a group"}]}

{"reactant": "COCCC(O)=C(C)C", "reactions_kj_mol": [{"product": "COCCC(=O)C(C)C", "reaction_energy": -36, "error": 2, "type": "[1,3] hydrogen shift"}, {"product": "C=CC(O)=C(C)C.CO", "reaction_energy": 69, "error": 2, "type": "loss of methanol"}, {"product": "COC(CCO)=C(C)C", "reaction_energy": 20, "error": 2}, {"product": "COCC=C=C(C)C.O", "reaction_energy": 124, "error": 2, "type": "loss of water"}, {"product": "CC(C)=C=O.CCOC", "reaction_energy": 86, "error": 2}]}